Loss of methylamine: 4 computed examples (electronic energies, gas phase; reactants and products apart; closed-shell steps only; ±0.7 kcal/mol)

(reaction energy, barrier; kcal/mol)
C=C(C)/C=C/O.CCP(C)NC → C/C=P/C.C=C(C)CC=O.CN: 27.4, 46.2
C/C=C/[C@H](C)[C@@](O)(F)NC → C/C=C/C(C)C(=O)F.CN: 7.8, 38.2
CN(C)C(N)N(C)CNO → C/N=C/N(C)CNO.CN: 8.6, 91.1
CC(=O)C(O)(CN)N(C)C → CC(=O)C(=O)N(C)C.CN: 5.5, 84.2